Computed reactions and their energies (gas phase, no zero-point energy; relative to separate molecules; closed-shell steps only; machine-learned potential, ±3 kJ/mol)

reactant: C=[N+](C)[O-].OB(O)C1=CCC1
product: C=[N+](C)O[B-](O)(O)C1=CCC1
reaction energy: -11 kJ/mol

reactant: C=[N+](C)[O-].OB(O)C1=CCC1
product: CN(CC1=CCC1)OB(O)O
reaction energy: -200 kJ/mol

reactant: BrC1=C2SN=C2CCC1
product: N#CCCCC#CSBr
reaction energy: 27 kJ/mol

reactant: BrC1=C2SN=C2CCC1
product: BrC1=CCCC2=C1SN2
reaction energy: 38 kJ/mol

reactant: BrC1=C2SN=C2CCC1
product: BrC1=CCCC23N=[SH]2=C13
reaction energy: 188 kJ/mol

reactant: C=C/C=C/OC.FC1=CCC1
product: CO[C@H]1C=CC[C@H]2CC[C@]21F
reaction energy: -193 kJ/mol

reactant: C=C/C=C/OC.FC1=CCC1
product: CO/C=C/[C@H](C)[C@H]1CC=C1F
reaction energy: -91 kJ/mol

reactant: C=P.Clc1ccc(C2=CCC2)cc1
product: ClC1=C[C@H]2PC[C@H]3CCC3=C2C=C1
reaction energy: -77 kJ/mol

reactant: C=P.Clc1ccc(C2=CCC2)cc1
product: ClC1=C[C@H]2PC[C@@H]1C=C2C1=CCC1
reaction energy: -42 kJ/mol